Lowest calculated barriers found (gas phase, no zero-point energy; products apart; closed-shell steps only)

From Cc1ccc(C[OH+][B-](F)(F)F)cc1

| product | barrier (kcal/mol) | reaction energy (kcal/mol) |
|---|---|---|
| Cc1ccc(CF)cc1.OB(F)F | 46 ± 1 | 26 ± 1 |

* * *

From CC(=O)C[SiH2]C1CC1

| product | barrier (kcal/mol) | reaction energy (kcal/mol) |
|---|---|---|
| C/C(O)=C/[SiH2]C1CC1 | 62 ± 1 | 9 ± 1 |
| C=CC[SiH2]CC(C)=O | 67 ± 2 | -7 ± 1 |
| C=C(O)C[SiH2]C1CC1 | 68 ± 1 | 13 ± 1 |
| C/C=C\[SiH2]CC(C)=O | 69 ± 2 | -6 ± 1 |
| CC/C=[SiH]\CC(C)=O | 71 ± 2 | 15 ± 1 |
| C[C@@]1(O)C[SiH2][C@H]2C[C@H]21 | 82 ± 1 | -3 ± 1 |
| C=C=O.C[SiH2]C1CC1 | 90 ± 1 | 28 ± 1 |
| C[SiH2][C@@H]1C[C@@H]1C(C)=O | 95 ± 1 | -4 ± 1 |

* * *

From CC[SiH2]P(C)C

| product | barrier (kcal/mol) | reaction energy (kcal/mol) |
|---|---|---|
| C=C.CP(C)[SiH3] | 80 ± 1 | 33 ± 1 |
| CC[SiH]1CP1C.[H][H] | 84 ± 1 | 34 ± 1 |
| CP(C)[SiH]1CC1.[H][H] | 92 ± 1 | 44 ± 1 |
| C/C=[SiH]/P(C)C.[H][H] | 94 ± 1 | 53 ± 1 |
| C.CP1CC[SiH2]1 | 113 ± 1 | 19 ± 1 |

* * *

From Cc1cn(C)nc1C

| product | barrier (kcal/mol) | reaction energy (kcal/mol) |
|---|---|---|
| Cc1cnn(C)c1C | 68 ± 1 | 1 ± 1 |
| C=C1NN(C)C=C1C | 84 ± 1 | 33 ± 1 |
| CC1=[C-][NH+](C)N=C1C | 85 ± 1 | 66 ± 1 |